[R]CS(=O)(=O)Cl with cyanomethanide (hydrogen transfer between molecules): computed barriers for 9 substituents R (gas phase, no zero-point energy; relative to the pair in contact; products in contact; lowest routes found; ±3 kJ/mol)

R = amino: NCS(=O)(=O)Cl.[CH2-]C#N → CC#N.NC=S(=O)([O-])Cl

barrier, reaction energy (kJ/mol)
R = formyl, 4, -165
R = vinyl, 9, -132
R = methyl, 9, -83
R = dimethylphosphino, 10, -122
R = hydroxymethyl, 11, -75
R = 2-furyl, 13, -123
R = ethyl, 23, -88
R = isopropyl, 26, -98
R = amino, 26, -83